Computed reactions, easiest found (gas phase, electronic energies; reactants and products apart; closed-shell steps only)

reaction, barrier, reaction energy (kJ/mol)
C[C@@H]1C[C@@H]2O[SiH2]S[C@@]1(N)O2>>C[C@@H]1C[C@H](O[SiH2]S)OC1=N,126 ± 3,12 ± 3
C[C@@H]1C[C@@H]2O[SiH2]S[C@@]1(N)O2>>CC1=C(N)OC(O[SiH2]S)C1,322 ± 3,45 ± 3
C[C@@H]1C[C@@H]2O[SiH2]S[C@@]1(N)O2>>C[C@@H]1C[C@H]2O[C@]1(N)S[SiH-][OH+]2,343 ± 3,229 ± 3
C=C1OC(=C=CC)C1(C)C>>C=C(C)C(=C)OC#CCC,251 ± 2,36 ± 2
C=C1OC(=C=CC)C1(C)C>>C=C=C(C)C.CC=C=C=O,278 ± 2,95 ± 2
C=CCC(CO)OCC>>CCO[C@@H]1CO[C@H](C)C1,232 ± 2,-48 ± 2
C=CCC(CO)OCC>>CCO[C@@H]1CO[C@@H](C)C1,235 ± 2,-50 ± 2
C=CCC(CO)OCC>>C=CCC(=C)OCC.O,326 ± 2,29 ± 2
C=CCC(CO)OCC>>C=CCC(C=O)OCC.[H][H],374 ± 2,117 ± 2
C=CCC(CO)OCC>>CCOC1CCCOC1,385 ± 2,-50 ± 2
C=CCC(CO)OCC>>C=CCCOCC.C=O,429 ± 2,91 ± 2
C=CCC(CO)OCC>>C#C.CCOC(C)CO,492 ± 2,153 ± 2
NP1C=C(F)C(=O)OC1>>O=c1[nH]p(CO)cc1F,184 ± 3,-20 ± 3
NP1C=C(F)C(=O)OC1>>OC12NP(C=C1F)CO2,292 ± 3,61 ± 3
NP1C=C(F)C(=O)OC1>>[NH+]#P1COC([O-])=C(F)C1,328 ± 9,242 ± 9
NP1C=C(F)C(=O)OC1>>O=C1OCP2N[C@@H]2[C@H]1F,338 ± 3,64 ± 3
NP1C=C(F)C(=O)OC1>>COC(=O)/C(F)=C\P=N,339 ± 9,81 ± 3
NP1C=C(F)C(=O)OC1>>C=C(F)C(=O)OCP=N,359 ± 3,102 ± 3
O=C[C@@]1(O)C[C@H](F)OCN1>>NCOC(F)CC(=O)C=O,161 ± 3,35 ± 3
O=C[C@@]1(O)C[C@H](F)OCN1>>F.O=CC1(O)C=COCN1,224 ± 3,57 ± 3
O=C[C@@]1(O)C[C@H](F)OCN1>>C=N[C@@](O)(C=O)C[C@@H](O)F,242 ± 3,23 ± 3
O=C[C@@]1(O)C[C@H](F)OCN1>>O.O=CC1=NCOC(F)C1,249 ± 3,29 ± 3
O=C[C@@]1(O)C[C@H](F)OCN1>>O=CC(O)(/C=C/F)NCO,353 ± 3,93 ± 3
NCOC=C=C=CCS>>C=N.O=CC=C=CCS,156 ± 3,14 ± 3
NCOC=C=C=CCS>>NCOC=C=CC1CS1,186 ± 9,-16 ± 3
NCOC=C=C=CCS>>C#C/C=C\CS.NC=O,191 ± 3,-61 ± 3
NCOC=C=C=CCS>>NC/[O+]=C/C#CCC[S-],200 ± 9,157 ± 9
NCOC=C=C=CCS>>C=N.OC=C=C=CCS,213 ± 3,91 ± 3
NCOC=C=C=CCS>>C=CC#CC(S)OCN,233 ± 3,-7 ± 3
NCOC=C=C=CCS>>NCOCC#C/C=C/S,295 ± 3,-17 ± 3
C/C=N\COO.NN/C=C(/N)O>>C[C@@H](NCOO)[C@@H](NN)C(=N)O,100 ± 4,-114 ± 4
C/C=N\COO.NN/C=C(/N)O>>C=CN(COO)[C@@H](NN)[C@@H](N)O,180 ± 4,-45 ± 4
COC(C)(ON)P1=[BH-][O+]=1>>CC1(ON)OCBOP1,145 ± 3,-103 ± 3